Lowest calculated barriers found (gas phase, no zero-point energy; reactants and products apart; closed-shell steps only)

C[C@H]1SC[C@@H](O)C=C1[C@H](C)O

| product | reaction energy (kJ/mol) | barrier (kJ/mol) | kind |
|---|---|---|---|
| C/C=C(/C[C@H](O)C=S)[C@H](C)O | +76 ± 3 | 290 ± 3 |  |
| C/C=C(/C=C(/O)CS)C(C)O | +71 ± 3 | 312 ± 9 |  |
| CC/C(=C\[C@H](O)C=S)[C@H](C)O | +84 ± 3 | 329 ± 9 |  |
| C.C[C@H]1SC[C@@H](O)C=C1C=O | +32 ± 3 | 373 ± 3 | loss of methane |
| CC=O.C[C@@H]1C=C[C@H](O)CS1 | +59 ± 3 | 382 ± 3 | loss of acetaldehyde |
| CS[C@H](C)/C(=C\C=O)[C@H](C)O | +50 ± 3 | 414 ± 3 |  |

---

CC[C@H]1C[C@@H](C)C(N)=N1

| product | reaction energy (kJ/mol) | barrier (kJ/mol) | kind |
|---|---|---|---|
| CC[C@H]1C[C@@H](C)C(=N)N1 | +5 ± 3 | 217 ± 3 | [1,3] hydrogen shift |
| CCC1=[NH+][C-](N)C(C)C1 | +200 ± 3 | 344 ± 3 | [1,2] hydrogen shift |
| CCCC(CC)N=C=N | +81 ± 3 | 402 ± 3 |  |
| C=CCC(CC)/N=C/N | +102 ± 3 | 410 ± 9 |  |
| C/C=C/N=C(/N)C(C)C | +79 ± 3 | 459 ± 3 |  |

---

C/C=C1\CCSC1=C=O

| product | reaction energy (kJ/mol) | barrier (kJ/mol) | kind |
|---|---|---|---|
| CC1C(=O)C2=C1CCS2 | +16 ± 3 | 140 ± 3 | ring closure (ring of 4) |
| C=CC1=C(C=O)SCC1 | -33 ± 3 | 278 ± 9 | [1,5] hydrogen shift |
| CCC(=C=C=O)CC=S | +111 ± 3 | 344 ± 9 |  |

---

CC1C=C1S.CN1CC=CC1

| product | reaction energy (kJ/mol) | barrier (kJ/mol) | kind |
|---|---|---|---|
| C[C@H]1C(=S)[C@@H]1[C@@H]1CCN(C)C1 | -179 ± 3 | 89 ± 3 | addition |

---

CSNC#CN.O=C=C(S)C=O

| product | reaction energy (kJ/mol) | barrier (kJ/mol) | kind |
|---|---|---|---|
| CSNC(=C=[NH2+])C(=O)/C(S)=C\[O-] | -76 ± 4 | 12 ± 4 | addition |
| CSN=C=C(N)C(=O)/C(S)=C\O | -199 ± 4 | 13 ± 4 | addition |

---

N=C(N)C(Cl)C=O

| product | reaction energy (kJ/mol) | barrier (kJ/mol) | kind |
|---|---|---|---|
| N#CN.O/C=C/Cl | +117 ± 2 | 182 ± 2 |  |
| NC(N)=CCl.[C-]#[O+] | +24 ± 2 | 194 ± 2 | loss of carbon monoxide |
| NC(N)=C(Cl)C=O | -35 ± 2 | 205 ± 2 | [1,3] hydrogen shift |
| N=C1N[C@H](O)[C@@H]1Cl | +52 ± 2 | 242 ± 2 |  |
| NC1=N[C@H](O)[C@H]1Cl | +48 ± 2 | 264 ± 2 |  |
| N.N#CC(Cl)C=O | +75 ± 2 | 279 ± 2 | loss of ammonia |
| N=C(N)/C(Cl)=C\O | -18 ± 2 | 281 ± 2 | [1,3] hydrogen shift |